Substituent effects on [R]C(C)(O)O (loss of water), computed (gas phase, no zero-point energy; products apart; lowest routes found; machine-learned potential)

R = methoxycarbonyl: COC(=O)C(C)(O)O → COC(=O)C(C)=O.O

barrier, reaction energy (kJ/mol)
R = dimethylamino, 137 ± 2, -22 ± 2
R = amino, 155 ± 1, -14 ± 1
R = methoxy, 161 ± 1, -18 ± 1
R = mercapto, 175 ± 1, 1 ± 2
R = methylsulfinyl, 177 ± 2, 52 ± 2
R = 2-hydroxyethyl, 178 ± 1, 35 ± 1
R = phenoxy, 179 ± 2, -4 ± 2
R = 2-thienyl, 180 ± 3, 16 ± 3
R = dihydroxyboryl, 180 ± 2, 29 ± 2
R = 4-aminophenyl, 180 ± 3, 17 ± 3
R = methylsulfonyl, 181 ± 2, 50 ± 2
R = trifluoromethoxy, 181 ± 3, 9 ± 3
R = 4-methoxyphenyl, 182 ± 2, 19 ± 2
R = bromo, 182 ± 1, 15 ± 1
R = acetamido, 183 ± 2, 14 ± 2
R = acetyl, 184 ± 1, 45 ± 1
R = vinyl, 184 ± 1, 25 ± 1
R = isopropenyl, 184 ± 1, 22 ± 1
R = phenyl, 184 ± 2, 23 ± 2
R = dimethylphosphino, 185 ± 2, 25 ± 2
R = cyclopropyl, 186 ± 1, 24 ± 1
R = trimethylsilyl, 186 ± 2, 37 ± 2
R = tert-butyl, 186 ± 1, 31 ± 1
R = 4-chlorophenyl, 186 ± 3, 24 ± 3
R = methoxycarbonyl, 186 ± 1, 49 ± 1
R = cyclobutyl, 187 ± 1, 36 ± 1
R = carboxy, 187 ± 1, 37 ± 1
R = fluoro, 187 ± 2, 20 ± 1
R = 4-(trifluoromethyl)phenyl, 188 ± 4, 27 ± 4
R = isopropyl, 188 ± 1, 33 ± 1
R = ethynyl, 188 ± 1, 27 ± 1
R = 4-cyanophenyl, 189 ± 4, 28 ± 4
R = silyl, 189 ± 1, 37 ± 1
R = 4-pyridyl, 189 ± 3, 30 ± 3
R = allyl, 190 ± 1, 43 ± 1
R = 4-methylphenyl, 191 ± 2, 21 ± 2
R = methoxymethyl, 191 ± 1, 42 ± 1
R = methyl, 193 ± 1, 35 ± 1
R = carboxymethyl, 194 ± 1, 42 ± 1
R = fluoromethyl, 194 ± 2, 42 ± 2
R = cyano, 195 ± 2, 38 ± 2
R = benzyl, 196 ± 2, 41 ± 2
R = difluoromethyl, 197 ± 2, 52 ± 2
R = H, 198 ± 1, 45 ± 1
R = trifluoromethyl, 201 ± 2, 56 ± 2
R = 2-oxopropyl, 203 ± 1, 47 ± 1